Isomers, calculated energies in kcal/mol (gas phase, electronic energies; best shapes found)

B[C@@]1([C@H](C)F)CO1  0
B=C(CO)C(C)F  4 ± 1
[BH2-]=C([O+]=C)C(C)F  24 ± 1

---

C=C(C)CC(Br)=C=O  0
CC1(C(Br)=C=O)CC1  5 ± 1
CC1(OC#CBr)CC1  49 ± 1

---

C=N/C(C)=C\O  0
C/N=C(/C)C=O  1 ± 1
C=N/C(C)=C/O  5 ± 1
CC1=NCC1O  9 ± 1
C=C1NCC1O  14 ± 1
C[C@@]12NC[C@@H]1O2  26 ± 1

---

CN1CCCC(=O)C[Si]1(N)Cl  0
CN1CCCC(=O)[Si]1(Cl)CN  38 ± 1
C=N[Si](Cl)(CN)C(=O)CCC  52 ± 1
C=CN(C)[Si](Cl)(CN)C(=C)O  56 ± 1
CN(CCCC=O)[Si]1(Cl)CN1  60 ± 1

---

N#CO/C(O)=C/CC=S  0
N#CO[C@@H](O)[C@@H]1CC1=S  11 ± 1
O=C=NS[C]C/C=C/O  12 ± 1

---

CC(C)[SiH2]N  0
CC(C)(N)[SiH3]  28 ± 1
CC(C)([NH3+])[SiH2-]  72 ± 1

---

F[C@@H]1N[C@@H](Cl)C(=S)C1=C=S  0
FC1NC(Cl)=C(S)C1=C=S  5 ± 1
FC1=C2[C]SS[C@H]2[C@H](Cl)N1  18 ± 1

---

CC1=NC(Cl)CC1  0
CC1=NCC(Cl)C1  1 ± 1
CC1=NCCC1Cl  2 ± 1
C=C1CC(Cl)CN1  10 ± 1
C=C=NCC(C)Cl  30 ± 1
CC1=[NH+][CH-]C(Cl)C1  37 ± 1

---

C1CS[SiH2]CO1  0
[SiH3]C1OCCS1  21 ± 1
C=CSC(O)[SiH3]  32 ± 1
C=COC([SiH3])S  36 ± 1
[SiH3]/C=[O+]/CC[S-]  84 ± 2
[SiH3]/C=[O+]\CC[S-]  86 ± 2

---

O=C(Cl)C1=NCC=C1  0
O=C(Cl)C1=NC=CC1  1 ± 1
O=C(Cl)C1=CCC=N1  1 ± 1